Computed reactions and barriers (gas phase, electronic energies; products apart; closed-shell steps only; ±3 kJ/mol)

C[C@@H:1]([C@]1(CN)CN1)[CH2:2][OH:3] → C[C:1](C1(CN)CN1)=[CH2:2].[OH2:3] (loss of water): broken C1–H4, C2–O3; formed O3–H4; barrier 307 kJ/mol   ΔE = 42 kJ/mol

C[C@H](CO)[C@:1]1([CH2:2][NH2:3])C[NH:4]1 → CC(CO)[C:1]1([NH2:3])C[NH:4][CH2:2]1 (rearrangement): broken C1–N4, C2–N3; formed C1–N3, C2–N4; barrier 356 kJ/mol   ΔE = 3 kJ/mol

NC[C@@]1([C@H:2]([CH3:1])[CH2:3][OH:4])CN1 → NC[C@@]1([C@H:2]([CH2:3][CH3:1])[OH:4])CN1 (rearrangement): broken C1–C2, C3–O4; formed C1–C3, C2–O4; barrier 437 kJ/mol   ΔE = -17 kJ/mol

C[C@H](CO)[C@:1]1([CH2:2]N)C[NH:3]1 → CC(CO)[C:1]1=[N:3]C1.N[CH3:2] (loss of methylamine): broken C1–C2, N3–H4; formed C2–H4; barrier 464 kJ/mol   ΔE = 118 kJ/mol